Hydrogen shift, calculated barrier (electronic energies, gas phase; closed-shell steps only; ±3 kJ/mol)

barrier in kJ/mol
O=C1CC2CC(F)=C1O2 | [O-]C1=C2[OH+]C(C=C2F)C1 | 249
CC1(O)C[O+]=[Si-]O1 | CC1(O)[CH-][O+]=[SiH]O1 | 258
CC(C)=NC1=CCCNC1 | CC(C)=N[C-]1C=CC[NH2+]C1 | 281
N[C@@H]1CCN[C@@H]1N | N[C@@H]1[CH-]C[NH2+][C@@H]1N | 300
CC1=C[C@@H](C)[C@@H](C)CN1 | CC1=CC(C)[C-](C)C[NH2+]1 | 342
[SiH3]C1CCNC1(Cl)Cl | [SiH3]C1[CH-]C[NH2+]C1(Cl)Cl | 350